Substituent effects on [R]C#N with water (addition), computed (electronic energies, gas phase; relative to separate molecules; closed-shell steps only; lowest routes found; from a machine-learned potential, ±1.8 kJ/mol)

R = methoxymethyl: COCC#N.O → COC/C=N/O

| R | barrier relative to R = H (kJ/mol) | reaction energy (kJ/mol) |
|---|---|---|
| H | 0 | 122 |
| fluoromethyl | 2 | 113 |
| tert-butyl | 9 | 137 |
| dihydroxyboryl | 4 | 150 |
| methoxymethyl | 1 | 125 |
(R = H: 378 kJ/mol)